Loss of acetic acid, calculated (gas phase, no zero-point energy; products apart; machine-learned potential)

(barrier, reaction energy; kcal/mol)
C=C=NOC(C)O>>CC#N.CC(=O)O  21.0 ± 0.6  -72.9 ± 0.5
CO[C@@H]1CC[C@@H](OC(C)=O)C1>>CC(=O)O.COC1C=CCC1  47.1 ± 0.4  16.3 ± 0.5
CC(=O)O[C@@H]1CC[C@H](CN)C1>>CC(=O)O.NCC1C=CCC1  47.5 ± 0.8  15.2 ± 0.8
CC(=O)OC1CCCC1>>C1=CCCC1.CC(=O)O  48.0 ± 0.4  15.4 ± 0.4
CC(=O)O[C@@H]1CC[C@@H]([SiH3])C1>>CC(=O)O.[SiH3]C1CC=CC1  48.0 ± 0.7  15.6 ± 0.7
CC(=O)O[C@@H]1CC[C@@H](C)C1>>CC(=O)O.CC1CC=CC1  48.1 ± 0.4  15.8 ± 0.4
CC[C@@H]1CC[C@@H](OC(C)=O)C1>>CC(=O)O.CCC1C=CCC1  48.2 ± 0.4  15.6 ± 0.5
CC(=O)O[C@@H]1CC[C@@H](CC(=O)O)C1>>CC(=O)O.O=C(O)CC1C=CCC1  48.3 ± 0.5  15.6 ± 0.5
CC(=O)O[C@@H]1CC[C@H](CC#N)C1>>CC(=O)O.N#CCC1CC=CC1  51.9 ± 0.8  15.1 ± 0.8
CC(=O)O[C@@H]1CC[C@@H](C)C1>>CC(=O)O.CC1C=CCC1  52.6 ± 0.4  15.8 ± 0.4